Calculated reaction energies (gas phase, electronic energies; reactants and products apart; closed-shell steps only; from a machine-learned potential, ±0.8 kcal/mol)

{
  "reactant": "N[C@]12C=CS[C@@]1(CCl)C2",
  "reactions_kcal_mol": [
    {
      "product": "C=C(CCl)/C(N)=C\\C=S",
      "reaction_energy": 2.0
    }
  ]
}

* * *

{
  "reactant": "NCC(N)CCl.[C-]#[N+]CC=N",
  "reactions_kcal_mol": [
    {
      "product": "C=CN.N#CNC(CN)CCl",
      "reaction_energy": -17.2
    },
    {
      "product": "[C-]#[N+]C[C@H](N)N[C@H](CN)CCl",
      "reaction_energy": -17.4,
      "type": "addition"
    }
  ]
}

* * *

{
  "reactant": "C#COPCF.CC(C=N)CS",
  "reactions_kcal_mol": [
    {
      "product": "CC(C=N)CSC[C]OPCF",
      "reaction_energy": 3.8,
      "type": "addition"
    },
    {
      "product": "C/C(=C\\N/C=C/OPCF)CS",
      "reaction_energy": -40.0,
      "type": "addition"
    }
  ]
}

* * *

{
  "reactant": "C=C(O)[C@H]1[C@H](Cl)NO[C@@]1(O)F",
  "reactions_kcal_mol": [
    {
      "product": "C=C(O)[C@@H]1C(=O)ON[C@H]1Cl.F",
      "reaction_energy": 0.7,
      "type": "loss of hydrogen fluoride"
    },
    {
      "product": "C/C(O)=C/C(Cl)NOC(=O)F",
      "reaction_energy": -3.7
    },
    {
      "product": "C=C(O)[C@H](C(=O)F)[C@H](Cl)NO",
      "reaction_energy": 1.6
    },
    {
      "product": "C/C(O)=C\\C(Cl)NOC(=O)F",
      "reaction_energy": -3.7
    },
    {
      "product": "CC(=O)[C@H]1C=NO[C@@]1(O)F.Cl",
      "reaction_energy": -6.3,
      "type": "loss of hydrogen chloride"
    },
    {
      "product": "CC(=O)[C@H]1[C@H](Cl)NO[C@@]1(O)F",
      "reaction_energy": -12.5,
      "type": "[1,3] hydrogen shift"
    },
    {
      "product": "C=C(O)CC(Cl)NOC(=O)F",
      "reaction_energy": -2.0
    }
  ]
}

* * *

{
  "reactant": "BrCC1=NOCOC1",
  "reactions_kcal_mol": [
    {
      "product": "C=C(CBr)N=O.C=O",
      "reaction_energy": 37.8,
      "type": "retro-[4+2] cycloaddition"
    },
    {
      "product": "N=C(CBr)COC=O",
      "reaction_energy": -42.4
    },
    {
      "product": "C=O.C=O.N#CCBr",
      "reaction_energy": 6.3
    },
    {
      "product": "Br/C=C1\\COCON1",
      "reaction_energy": 13.1,
      "type": "[1,3] hydrogen shift"
    },
    {
      "product": "CO/C=C(/CBr)N=O",
      "reaction_energy": 25.5
    }
  ]
}

* * *

{
  "reactant": "C1=NOC=NS1.CN1NC12CN2",
  "reactions_kcal_mol": [
    {
      "product": "C#N.CN1NC12CN2S/N=C\\O",
      "reaction_energy": -31.8
    }
  ]
}

* * *

{
  "reactant": "N=C(CN)CS.O/C(Cl)=C1/CS1",
  "reactions_kcal_mol": [
    {
      "product": "CS.N=C(CN)O/C(Cl)=C1/CS1",
      "reaction_energy": 0.7
    }
  ]
}

* * *

{
  "reactant": "C#CCC(C=[N+](C)C)COC",
  "reactions_kcal_mol": [
    {
      "product": "C#CCC(/C=N/C)C[O+](C)C",
      "reaction_energy": 32.7,
      "type": "[1,5] shift of a group"
    }
  ]
}

* * *

{
  "reactant": "CCC/N=N/C1=C(C)C(N)C1",
  "reactions_kcal_mol": [
    {
      "product": "C=C(/N=N/CCC)/C(C)=C/N",
      "reaction_energy": -7.9,
      "type": "ring opening"
    },
    {
      "product": "C=C.C=NNC1=C(C)C(N)C1",
      "reaction_energy": 28.2,
      "type": "loss of ethylene"
    },
    {
      "product": "CC/C=N/NC1=C(C)C(N)C1",
      "reaction_energy": -1.8,
      "type": "[1,3] hydrogen shift"
    },
    {
      "product": "CCC/N=N/C(C)=C(\\C)C=N",
      "reaction_energy": -12.2
    }
  ]
}

* * *

{
  "reactant": "C/C=N/CC1CO1",
  "reactions_kcal_mol": [
    {
      "product": "C/C=N/C=C/CO",
      "reaction_energy": -13.8
    },
    {
      "product": "C=NC(C)CC=O",
      "reaction_energy": -19.8
    },
    {
      "product": "C/C=N/CC(C)=O",
      "reaction_energy": -27.9
    },
    {
      "product": "C/C=N/CCC=O",
      "reaction_energy": -23.0
    },
    {
      "product": "C/C=N/C=C\\CO",
      "reaction_energy": -13.8
    },
    {
      "product": "C=CNCC1CO1",
      "reaction_energy": 3.8,
      "type": "[1,3] hydrogen shift"
    }
  ]
}

* * *

{
  "reactant": "C=C[C@]1(N)O[C@@]2(Cl)C[C@@H]12",
  "reactions_kcal_mol": [
    {
      "product": "C=C/C(N)=C/CC(=O)Cl",
      "reaction_energy": -44.8
    },
    {
      "product": "C[C@@H]1N[C@]12O[C@@]1(Cl)C[C@@H]21",
      "reaction_energy": 15.8
    }
  ]
}

* * *

{
  "reactant": "C=C[C@H](CC)C[C@H](F)N=C",
  "reactions_kcal_mol": [
    {
      "product": "C=CC(/C=C/N=C)CC.F",
      "reaction_energy": 16.8,
      "type": "loss of hydrogen fluoride"
    },
    {
      "product": "C=C.C=NC(F)/C=C\\CC",
      "reaction_energy": 29.1,
      "type": "loss of ethylene"
    },
    {
      "product": "C#N.C=CC1(CC)CC1.F",
      "reaction_energy": 25.9
    }
  ]
}